Computed reactions and their energies (gas phase, no zero-point energy; reactants and products apart; machine-learned potential)

N#CP1C2[N:2](C[S:3]2)[O:1]1>>N#CP(C1[N:2]2C[S+:3]12)[O-:1]
broken O1–N2; formed N2–S3
ΔE 8.2 ± 0.6 kcal/mol

N#C[P:1]1[O:2][N:3]2CS[CH:4]12>>N#C[P:1]([O-:2])[N+:3]1=[CH:4]SC1
broken P1–C4, O2–N3; formed P1–N3
ΔE -47.9 ± 0.6 kcal/mol

N#[C:1][P:2]1ON2C[S:3][CH:4]21>>N#[C:1][CH:4]1N2C[S:3][P:2]1O2
broken C1–P2, S3–C4; formed C1–C4, P2–S3
ΔE -27.8 ± 0.6 kcal/mol

* * *

C1=C[CH2:2]N(C[C:3]#[CH:4])[CH:1]=C1>>C1=C[CH:1]2N(C[CH:3]=[CH:4]2)[CH:2]=C1
broken C2–H5; formed C1–C4, C3–H5
ΔE -31.3 ± 0.6 kcal/mol

C([CH2:3][N:2]1C=[CH:1]C=CC1)#[CH:4]>>C(=[CH2:3])=[CH:4][CH:1]1C=CC[N:2]=C1
broken N2–C3; formed C1–C4
ΔE -6.7 ± 0.6 kcal/mol

C#CCN1[CH:2]=CC=[CH:1][CH2:3]1>>C#CCN1[C@@H:2]2C=C[CH2:1][C@H:3]12
broken C3–H4; formed C1–H4, C2–C3
ΔE 15.6 ± 0.6 kcal/mol

C1=[CH:1]CN(C[C:3]#[CH:4])[CH:2]=C1>>C1=C[C@@H:2]2N3C[C@H:1]1[C:3](=[CH:4]2)C3
formed C1–C3, C2–C4
ΔE 61.4 ± 2.1 kcal/mol

* * *

F[C@H](Cl)[C@:1]1(NS)N[CH2:2]1>>FC(Cl)/[C:1](NS)=[NH+]/[CH2-:2]
broken C1–C2
ΔE 19.1 ± 0.6 kcal/mol

F[C@H](Cl)[C@@:1]1([NH:2]S)C[NH:3]1>>FC(Cl)/[C:1](C[NH2:3])=[N:2]/S
broken C1–N3, N2–H4; formed N3–H4
ΔE -15.1 ± 0.6 kcal/mol

F[C@H](Cl)[C@@:1]1(NS)[CH2:2][NH:3]1>>FC(Cl)/[C:1](NS)=[N:3]\[CH3:2]
broken C1–C2, N3–H4; formed C2–H4
ΔE -12.2 ± 0.6 kcal/mol

F[C@H](Cl)[C@:1]1([NH:2]S)N[CH2:3]1>>FC(Cl)/[C:1](N[CH3:3])=[N:2]\S
broken C1–C3, N2–H4; formed C3–H4
ΔE -18.6 ± 0.6 kcal/mol

* * *

CC1([NH:3]S)NO1.OC[C:2](CBr)=[O:1]>>C[C@]1([N:3](S)[C@:2](CO)(CBr)[OH:1])NO1
broken N3–H4; formed O1–H4, C2–N3
ΔE -9.7 ± 0.8 kcal/mol

* * *

C=[C:1]=CC([Si](C)(C=O)CF)=[CH2:2]>>C=[C:1]1C=C([Si](C)(C=O)CF)[CH2:2]1
formed C1–C2
ΔE -3.1 ± 0.8 kcal/mol

C=C=CC(=[CH2:1])[Si:2](C)(CF)[CH:3]=O>>C=C=C/C([CH3:1])=[Si:2](/C)CF.[O+]#[C-:3]
broken Si2–C3, C3–H4; formed C1–H4
ΔE 18.3 ± 0.8 kcal/mol

C[Si](C=O)(CF)C(C=C=[CH2:1])=[CH2:2]>>C[Si](C=O)(CF)/C(=C/C#[CH:1])[CH3:2]
broken C1–H3; formed C2–H3
ΔE 0.5 ± 0.8 kcal/mol

C[Si](C=O)(CF)C(C=[C:2]=[CH2:1])=[CH2:3]>>C[Si](C=O)(CF)C1=C[CH:2]=[CH:1][CH2:3]1
broken C1–H4; formed C1–C3, C2–H4
ΔE -32.5 ± 0.8 kcal/mol

C=C([Si](C)(CF)[CH:3]=[O:4])[CH:2]=C=[CH2:1]>>C=C1[Si](C)(CF)[CH2:3][O:4][CH2:1]C#[C:2]1
broken C2–H5; formed C1–O4, C3–H5
ΔE 11.7 ± 0.8 kcal/mol

C=C([Si](C=O)(CF)[CH3:4])[CH:3]=[C:2]=[CH2:1]>>C=C([Si](C=O)(CF)[CH2:4][CH3:1])[C:3]#[CH:2]
broken C1–C2, C3–H5, C4–H6; formed C1–C4, C1–H6, C2–H5
ΔE 5.3 ± 0.8 kcal/mol

* * *

N=[C:1]1N=[CH:2]C=[C:3]=C(F)[S:4]1>>N=[C:1]=N[CH:2]1C=[C:3]1C(F)=[S:4]
broken C1–S4; formed C2–C3
ΔE 6.7 ± 0.6 kcal/mol

FC1=C=CC=N[C:2](=[NH:1])[S:3]1>>FC(=C=C/C=N\[C:2]#[N:1])[SH:3]
broken N1–H4, C2–S3; formed S3–H4
ΔE -6.7 ± 0.7 kcal/mol

FC1=[C:2]=CC=NC(=[NH:1])S1>>FC1=[C:2]2C=CN=C(S1)[NH:1]2
formed N1–C2
ΔE 26.2 ± 0.7 kcal/mol

FC1=C=[CH:2]C=NC(=[NH:1])S1>>FC1=C=[C:2]=CN=C([NH2:1])S1
broken C2–H3; formed N1–H3
ΔE 16.0 ± 0.7 kcal/mol